Addition, calculated (gas phase, no zero-point energy; relative to separate molecules; closed-shell steps only; from a machine-learned potential)

(barrier; kJ/mol)
COC(=O)/C=C/OC(C)=O.[N-]=[N+]=N → COC(=O)CC(N=[N+]=[N-])OC(C)=O: 190 ± 4
C=P.COC(=O)/C=C/N(C)C → C=PC(CC(=O)OC)N(C)C: 209 ± 9
COC(=O)/C=C/C1CO1.[SiH4] → CO/C(=C\CC1CO1)O[SiH3]: 256 ± 3
C=CC(=O)OC.CO → COC(=O)C(C)OC: 230 ± 1
COC(=O)/C=C/[Si](C)(C)C.F → COC(=O)CC(F)[Si](C)(C)C: 186 ± 3
COC(=O)/C=C/C(N)=O.O → CO/C(O)=C/C(O)C(N)=O: 138 ± 3
N#CC(N)=S.O=CCB(O)S → N=C(O/C=C/B(O)S)C(N)=S: 127 ± 3
C#CC/C=C/C(=O)OC.CS → C#CCC(/C=C(/O)OC)SC: 213 ± 3
COC(=O)/C=C/[SiH3].[SiH4] → COC(/C=C/[SiH3])O[SiH3]: 168 ± 2
COC(=O)/C=C/N.F → COC(O)(F)/C=C/N: 133 ± 2